Lowest calculated barriers found (electronic energies, gas phase; relative to separate molecules; products apart, ions in contact)

Start: C=[O+][O-].O=C1C=C(F)C(=O)N1
→ O=C1N=C(OCOO)C=C1F: barrier -11 ± 1 kcal/mol; ΔE = -30 ± 1 kcal/mol  (addition)
→ O=C1C=C(F)C2(N1)OCOO2: barrier -4 ± 1 kcal/mol; ΔE = -42 ± 1 kcal/mol  ([3+2] cycloaddition)
→ O=C1NC(=O)[C@]2(F)OOC[C@H]12: barrier -2 ± 1 kcal/mol; ΔE = -70 ± 1 kcal/mol  ([3+2] cycloaddition)
→ O=C1C=C(F)C(OCO[O-])=[NH+]1: barrier 24 ± 2 kcal/mol; ΔE = 15 ± 2 kcal/mol  (addition)

* * *

Start: C=[O+][O-].COCC1=CC(=O)NC1=O
→ COCC1=CC(=O)N=C1OCOO: barrier -9 ± 1 kcal/mol; ΔE = -28 ± 1 kcal/mol  (addition)
→ COCC1=CC(OCOO)=NC1=O: barrier -9 ± 1 kcal/mol; ΔE = -28 ± 1 kcal/mol  (addition)
→ COC[C@]12OOC[C@H]1C(=O)NC2=O: barrier -6 ± 1 kcal/mol; ΔE = -65 ± 1 kcal/mol  ([3+2] cycloaddition)
→ COCC1=CC2(NC1=O)OCOO2: barrier 0 ± 1 kcal/mol; ΔE = -41 ± 1 kcal/mol  ([3+2] cycloaddition)
→ C=O.COC[C@]12O[C@H]1C(=O)NC2=O: barrier 7 ± 1 kcal/mol; ΔE = -72 ± 1 kcal/mol
→ C=O.COCC1=CC(=O)N(O)C1=O: barrier 27 ± 1 kcal/mol; ΔE = -46 ± 1 kcal/mol
→ O=C1C=C(COCCOO)C(=O)N1: barrier 28 ± 1 kcal/mol; ΔE = -52 ± 1 kcal/mol  (addition)

* * *

Start: COC(=O)C1=CC(=O)NC1=O.CS
→ COC(=O)C1=CC(=O)NC1(O)SC: barrier 31 ± 1 kcal/mol; ΔE = -5 ± 1 kcal/mol  (addition)
→ COC(=O)[C@H]1C(=O)NC(=O)[C@@H]1SC: barrier 34 ± 1 kcal/mol; ΔE = -26 ± 1 kcal/mol  (addition)
→ COC(O)(SC)C1=CC(=O)NC1=O: barrier 37 ± 1 kcal/mol; ΔE = -2 ± 1 kcal/mol  (addition)
→ COC(=O)C1=CC(=O)[NH+]=C1O.C[S-]: barrier 44 ± 2 kcal/mol; ΔE = 41 ± 2 kcal/mol  (hydrogen transfer between molecules)

* * *

Start: C=P.CS(=O)(=O)CN=C=N
→ C=S(=O)(CN=C=N)OPC: barrier 41 ± 1 kcal/mol; ΔE = 13 ± 1 kcal/mol  (addition)
→ CPOS(C)(=O)=CN=C=N: barrier 41 ± 1 kcal/mol; ΔE = 12 ± 1 kcal/mol  (addition)
→ C=PO[SH](C)(=O)CN=C=N: barrier 54 ± 1 kcal/mol; ΔE = 42 ± 1 kcal/mol  (addition)

* * *

Start: CC[C@H](C)[C@H](C)O[C@H](O)CF
→ CC[C@H](C)[C@H](C)O.O=CCF: barrier 44 ± 1 kcal/mol; ΔE = 16 ± 1 kcal/mol
→ CC[C@H](C)[C@H](C)O/C=C/F.O: barrier 73 ± 1 kcal/mol; ΔE = 22 ± 1 kcal/mol  (loss of water)
→ C.C/C=C/[C@H](C)O[C@H](O)CF: barrier 93 ± 2 kcal/mol; ΔE = 18 ± 1 kcal/mol  (loss of methane)
→ C.CC/C(C)=C/OC(O)CF: barrier 118 ± 1 kcal/mol; ΔE = 20 ± 1 kcal/mol  (loss of methane)

* * *

Start: C=CC(=C)C.C=CCCN=C=N
→ CC1=CCCC(CCN=C=N)C1: barrier 25 ± 1 kcal/mol; ΔE = -43 ± 1 kcal/mol  ([4+2] cycloaddition)
→ C=CC/C=N/C(=N)C(C)C(=C)C: barrier 36 ± 1 kcal/mol; ΔE = -22 ± 1 kcal/mol  (addition)

* * *

Start: C1=CCC=C1.N=C=NCOC(F)(F)F
→ N=C1[C@H]2C=C[C@H](C2)N1COC(F)(F)F: barrier 26 ± 1 kcal/mol; ΔE = -24 ± 1 kcal/mol  ([4+2] cycloaddition)
→ N=C(/N=C\OC(F)(F)F)C1CC=CC1: barrier 29 ± 1 kcal/mol; ΔE = -22 ± 1 kcal/mol  (addition)
→ N#CN(COC(F)(F)F)C1CC=CC1: barrier 31 ± 1 kcal/mol; ΔE = -21 ± 1 kcal/mol  (addition)
→ N=C(/N=C/OC(F)(F)F)C1CC=CC1: barrier 34 ± 1 kcal/mol; ΔE = -23 ± 1 kcal/mol  (addition)
→ FC(F)(F)OCN=C=NC1C=CCC1: barrier 36 ± 1 kcal/mol; ΔE = -15 ± 1 kcal/mol  (addition)
→ N=C=N[C@H](OC(F)(F)F)[C@H]1C=CCC1: barrier 52 ± 2 kcal/mol; ΔE = -25 ± 1 kcal/mol  (addition)
→ N=C=NC(OC(F)(F)F)C1CC=CC1: barrier 85 ± 1 kcal/mol; ΔE = -24 ± 1 kcal/mol  (addition)

* * *

Start: C1=CCC=C1.CN=C=N
→ CN(C#N)C1C=CCC1: barrier 28 ± 1 kcal/mol; ΔE = -20 ± 1 kcal/mol  (addition)
→ C/N=C(/N)C1C=CC=C1: barrier 29 ± 1 kcal/mol; ΔE = -21 ± 1 kcal/mol  (addition)
→ C/N=C1\N[C@H]2C=C[C@@H]1C2: barrier 29 ± 1 kcal/mol; ΔE = -18 ± 1 kcal/mol  ([4+2] cycloaddition)
→ CN(C#N)C1CC=CC1: barrier 33 ± 1 kcal/mol; ΔE = -20 ± 1 kcal/mol  (addition)
→ C=NC(=N)C1CC=CC1: barrier 35 ± 1 kcal/mol; ΔE = -16 ± 1 kcal/mol  (addition)
→ C=NC(=N)C1C=CCC1: barrier 39 ± 1 kcal/mol; ΔE = -17 ± 1 kcal/mol  (addition)
→ N=C=NCC1C=CCC1: barrier 52 ± 2 kcal/mol; ΔE = -21 ± 1 kcal/mol  (addition)
→ CN=C=NC1CC=CC1: barrier 57 ± 1 kcal/mol; ΔE = -13 ± 1 kcal/mol  (addition)